Isomers, calculated energies in kJ/mol (gas phase, electronic energies; best shapes found)

O=C(O)COCC(=O)S < O=C(O)COCC(O)=S < OC1(O)COCC(=S)O1 < OC1(O)COC=C(S)O1 < O[C@@]12COC[C@@](S)(O1)O2
0, 13 ± 3, 49 ± 3, 73 ± 3, 121 ± 3

C[C@]1(S)C(=O)[C@@H](Cl)C[C@H]1C=S < C[C@]12S[C@@]1(O)[C@@H](Cl)C[C@H]2C=S < CC(=S)C(=O)C(Cl)C/C=C/S < C=C(S)[C@H](C=S)C[C@H](Cl)C=O
0, 8 ± 3, 64 ± 3, 96 ± 3

CO/C(C=O)=C(/C)C(=O)Cl < COC1=COCC1C(=O)Cl < CO[C@]1(C=O)C[C@H]1C(=O)Cl < C=C(C(=O)Cl)/C(=C\O)OC < COC1=COCC(=O)C1Cl < COC1=COC/C1=C(/O)Cl
0, 3 ± 3, 21 ± 3, 28 ± 3, 33 ± 3, 50 ± 3

CC1CC(=O)/C(=C/O)S1 < CC1C=C(O)/C(=C/O)S1 < C=CCC(=O)/C(S)=C/O < C=CCC(=O)C(=S)CO
0, 49 ± 3, 89 ± 3, 121 ± 3

CCC(=N)CC(C)=O < CCC(=N)C(=O)CC < CCC(=N)[C@H]1O[C@H]1C
0, 3 ± 2, 101 ± 2

CCC(C)[O-] < [CH2-]C(O)CC < C[CH-]C(C)O < CC[C-](C)O
0, 102 ± 1, 111 ± 1, 136 ± 8